Loss of hydrogen chloride: 12 computed examples (gas phase, electronic energies; closed-shell steps only; from a machine-learned potential)

(barrier; kcal/mol)
- CC(C)(N)OCC(=O)Cl → CC1(C)NC(=O)CO1.Cl: 12.9 ± 0.6
- COC(N)(Cl)SN=S → COC(=N)SN=S.Cl: 15.7 ± 2.1
- C/C=C1\NC1(O)Cl → C/C=C1\NC1=O.Cl: 32.5 ± 0.5
- CC(C)(CC[SiH3])C(=N)Cl → CC(C)(C#N)CC[SiH3].Cl: 37.7 ± 0.6
- CNC[C@]1(Cl)N[C@H]1O → CNCC(=N)C=O.Cl: 40.8 ± 0.6
- CC#CC(S)C(=O)Cl → CC#CC1SC1=O.Cl: 41.7 ± 0.6
- C/C=C(O)/C(C)=C(\CN)CCl → C=C(CN)C(=C)/C(O)=C/C.Cl: 47.8 ± 0.8
- SCC1=NC(Cl)CC1 → Cl.S/C=C1/CCC=N1: 51.0 ± 0.6
- CO[C@H](C)[C@]1(Cl)O[C@@H]1Cl → CO/C(C)=C1/OC1Cl.Cl: 60.1 ± 0.6
- CC(=S)[C@H](CCl)[C@H](C)S → C=C(C(C)=S)C(C)S.Cl: 62.4 ± 0.6
- CC(C)/C=N/CCl → CC(C)C1=NC1.Cl: 74.1 ± 0.5
- C[C@H](CS)[C@](C)(N)Cl → C/C(N)=C(\C)CS.Cl: 74.7 ± 0.6